Easiest reactions found, calculated (gas phase, no zero-point energy; products apart; from a machine-learned potential)

Reactions of C=C=C(O)ON=C
- C#N.C=CC(=O)O: barrier 60 ± 2 kJ/mol, ΔE -306 ± 2 kJ/mol
- C=C=C=O.C=[NH+][O-]: barrier 87 ± 2 kJ/mol, ΔE 86 ± 2 kJ/mol
- C=NC(=C)C(=O)O: barrier 97 ± 9 kJ/mol, ΔE -318 ± 2 kJ/mol
- C=CC(=O)ON=C: barrier 157 ± 2 kJ/mol, ΔE -168 ± 2 kJ/mol
- C#CC1(O)ON1C: barrier 209 ± 2 kJ/mol, ΔE 18 ± 2 kJ/mol